Computed reactions and barriers (electronic energies, gas phase; closed-shell steps only; ±0.8 kcal/mol)

N[C@H]1[C@@:1]2(C[C@@:4]23C=N[CH:3]=N3)[C@H:2]1O>>NC1[C:1](C[C:4]2=N[CH2:3]N=C2)=[C:2]1O
broken C1-C4, C2-H5; formed H5-C3
barrier 62.1 kcal/mol, reaction energy 8.8 kcal/mol